CSCC#N with 14 partners: lowest computed barriers found (electronic energies, gas phase; relative to separate molecules; closed-shell steps only; from a machine-learned potential, ±0.6 kcal/mol)

| partner | products | barrier (kcal/mol) | reaction energy (kcal/mol) |
|---|---|---|---|
| vinyl alcohol | CSCC(=N)CC=O | 22.6 | -16.5 |
| 1,3-butadiene | CSCC1=NCC=CC1 | 27.4 | -25.2 |
| diazomethane | CSCC1=NN=NC1 | 17.0 | -14.8 |
| phosphine | CSCC(=N)P | 52.7 | -7.1 |
| imidazole | CSCC1=N[C@H]2C=N[C@@H]1N2 | 40.0 | 19.8 |
| hydrogen cyanide | CSC=C=NC=N | 44.0 | 17.9 |
| trimethylamine | CSCC(=N)CN(C)C | 91.3 | -10.0 |
| acetic acid | CSCC(=N)OC(C)=O | 24.1 | -3.0 |
| silane | CSC/C=N/[SiH3] | 49.4 | -22.4 |
| ethanol | CCOC(=N)CSC | 51.8 | -13.8 |
| cyclopentadiene | CSCC1=N[C@H]2C=C[C@@H]1C2 | 26.0 | -6.5 |
| hydroxyborane | CSC/C=N/BO | 20.3 | -31.3 |
| N,N-dimethylvinylamine | CSC=C=NC(C)N(C)C | 28.2 | 4.2 |
| 2-methoxybutadiene | COC1=CCC(CSC)=NC1 | 32.6 | -22.9 |